Calculated relative energies of isomers, kJ/mol (gas phase, electronic energies; best shapes found; ±1.5 kJ/mol)

C[C@@H]1C(=O)C[C@@H]2OC[C@@H]21 < C=C(O)C(C)C(=C)C=O < CC(=O)C(C)C1=COC1 < C=C(O)C(C)C1=COC1
0, 37, 93, 140